Addition, calculated reaction energy and barrier (gas phase, no zero-point energy; relative to separate molecules; closed-shell steps only)

reaction energy, barrier in kcal/mol
C=NC(=S)OC.N#CCC(N)O → COC(=S)NCN=C=CC(N)O: -2 ± 1, 34 ± 1
C[C@@H]1P[C@@]1(C)F.FC1C=NOC1 → C[C@@H]1P([C@@H]2NOC[C@@H]2F)[C@@]1(C)F: -12 ± 1, 47 ± 2
C=CC#CNC.COC(C)P → CNC#C[C@@H](C)[C@@](C)(P)OC: -23 ± 1, 87 ± 1
CC(C)C(N)F.O=CS → CC(C)[C@@H](F)N[C@@H](O)S: -4 ± 1, 37 ± 1
CC1CP1NN.O=C=C1CCN1 → C[C@@H]1CP1N[NH2+][C@]1([C-]=O)CCN1: 17 ± 1, 27 ± 1
C#CC1CCC1.O=C(O)C1=CN1 → O=C(O)C1(/C=C/C2CCC2)C=N1: -75 ± 1, 11 ± 1
CCC1=NNN1CC.Cl/C=C1\CCS1 → CCN1NN[C@@]1(CC)[C@H](Cl)C1=CCS1: -2 ± 1, 41 ± 1
C=NOC(=C)N.CNCNC=O → C=NOC(C)(N)N(C)CNC=O: -24 ± 1, 36 ± 1
C/N=N/C=N/O.OC1NC=C1Cl → C/N=N/[C@@H](N=O)[C@@H]1N[C@H](O)[C@H]1Cl: -17 ± 1, 29 ± 1
C#CC(C)(N)N.N/C=C(\F)CN → CC(N)(N)C#CC(F)(CN)CN: -23 ± 1, 80 ± 1
C1SP2CNN12.C=CC#CC#N → CC(C#CC#N)N1CP2SCN12: -22 ± 1, 75 ± 1
C=C1NSC1=O.OC1=NCCC1 → C[C@@]1([C@@]2(O)CCC=N2)NSC1=O: -23 ± 1, 33 ± 1
CC1=NOCS1.O=CC(=O)CO → CC1(O/C(C=O)=C\O)NOCS1: 2 ± 1, 35 ± 1
NC1=C(Br)CN1.O=C(F)CF → NC1=NC[C@@]1(Br)[C@](O)(F)CF: -24 ± 1, 10 ± 1
C#C[C@@H]1O[C@H]1O.P/C=C/CSCl → C#C[C@@H]1O[C@H]1O[C@H](CP)CSCl: -15 ± 1, 49 ± 1
CC(C)(O)SS.ClC1=CC=C=C1 → C[C@@](O)(C[C@H]1C=CC(Cl)=C1)SS: -89 ± 2, 0 ± 2
COC(Br)C#N.O=C=C1CC1 → N#CC(Br)OCC1(C=O)CC1: -38 ± 1, 64 ± 2
C=C/C(S)=C\S.N/C=C(\N)CCl → C=CC(=S)[C@@H](S)[C@@H](N)[C@H](N)CCl: -16 ± 1, 20 ± 1
CC/C(F)=C/S.COC=C1CC1 → C/C=C(/F)[C@@H](S)[C@H](OC)C1CC1: -30 ± 1, 34 ± 1
NC1=C(Br)CN1.O=C(F)CF → NC1=C(Br)CN1C(O)(F)CF: -12 ± 1, 28 ± 1
CC(O)(O)CO.O=CC(=O)C=O → CC(O)(CO)OC(O)(C=O)C=O: -19 ± 1, 33 ± 1